Calculated reactions (electronic energies, gas phase; closed-shell steps only)

CC(=O)CC(O)[Si](C)(C)C
  C=C(C)O.C[Si](C)(C)C=O   Ea = 38 ± 1 kcal/mol
  C[C@@]1(O)C[C@@H]([Si](C)(C)C)O1   Ea = 52 ± 1 kcal/mol
  CC(=O)/C=C/[Si](C)(C)C.O   Ea = 60 ± 1 kcal/mol
  CC(=O)CC(C)[Si](C)(C)O   Ea = 68 ± 1 kcal/mol
  C=C(O)CC(O)[Si](C)(C)C   Ea = 69 ± 1 kcal/mol
  C/C(O)=C\C(O)[Si](C)(C)C   Ea = 69 ± 1 kcal/mol
  C.C[Si](C)(C)C1CC(=O)O1   Ea = 86 ± 1 kcal/mol
  CC(C)=O.C[Si](C)(C)C=O   Ea = 92 ± 1 kcal/mol
  C=C=O.CC(O)[Si](C)(C)C   Ea = 95 ± 1 kcal/mol
  C=[Si](C)C.CC(=O)CCO   Ea = 97 ± 1 kcal/mol

C#CC[C@@]1(OC)C=CC[C@H]1F
  C=C=C[C@@H]1C=C(OC)[C@H](F)C1   Ea = 39 ± 1 kcal/mol
  C=C=C.COC1=C=CCC1F   Ea = 93 ± 1 kcal/mol

CCCCCC(O)O
  CCCCCC=O.O   Ea = 47 ± 1 kcal/mol
  CCCC/C=C/O.O   Ea = 72 ± 1 kcal/mol
  CCCCCC(=O)O.[H][H]   Ea = 82 ± 1 kcal/mol

C=NC1(C)COC(O)=C(C)O1
  CC(=O)C1(O)CN=C(C)CO1   Ea = 34 ± 1 kcal/mol
  C=NC(=C)C.CC(=O)C(=O)O   Ea = 50 ± 1 kcal/mol
  C=NC(C)(CO)OC(C)=C=O   Ea = 52 ± 1 kcal/mol
  C=NC(=C)COC(O)C(C)=O   Ea = 60 ± 1 kcal/mol

COCC1C=C[O+]=C1Br
  C/[O+]=C\[C@@H]1C=CO[C@H]1Br   Ea = 39 ± 1 kcal/mol

N#CC1(Br)OCOCO1
  C=O.C=O.N#CC(=O)Br   Ea = 40 ± 1 kcal/mol
  BrC1=NC12OCOCO2   Ea = 40 ± 1 kcal/mol
  N=C=C(Br)OCOC=O   Ea = 67 ± 1 kcal/mol
  C=[O+]COC(=O)C#N.[Br-]   Ea = 73 ± 2 kcal/mol

O=C(CF)CCO
  C=C(O)CF.C=O   Ea = 41 ± 1 kcal/mol
  OC1(CF)CCO1   Ea = 56 ± 1 kcal/mol
  O=CCC(O)CF   Ea = 60 ± 1 kcal/mol
  C=CC(=O)CF.O   Ea = 61 ± 1 kcal/mol
  OCC/C(O)=C\F   Ea = 71 ± 1 kcal/mol
  OC/C=C(\O)CF   Ea = 73 ± 1 kcal/mol
  C=CO.O=CCF   Ea = 75 ± 1 kcal/mol
  C=O.CC(=O)CF   Ea = 95 ± 1 kcal/mol
  CC(O)C(=O)CF   Ea = 105 ± 1 kcal/mol

CCO[C@@H]1C=C[C@H]1C
  C/C=C/C=C/OCC   Ea = 26 ± 1 kcal/mol
  CC1C=CC1.CC=O   Ea = 52 ± 1 kcal/mol
  C=CC(C)[CH-]/[O+]=C\C   Ea = 76 ± 1 kcal/mol
  CCO[C@@H]1C[C@H]2C[C@H]21   Ea = 83 ± 1 kcal/mol

OC(F)N=C=CC#CS
  OC(F)N=C=CC1=CS1   Ea = 42 ± 1 kcal/mol
  OC(F)[NH+]=C=CC#C[S-]   Ea = 43 ± 1 kcal/mol
  F.O=CN=C=CC#CS   Ea = 44 ± 1 kcal/mol
  N=C=CC#CS.O=CF   Ea = 50 ± 1 kcal/mol

CC1=C=COCO1
  C=O.CC#CC=O   Ea = 20 ± 1 kcal/mol
  C#CC(C)=O.C=O   Ea = 27 ± 1 kcal/mol

CP(C)CC(=O)CC(O)C(N)=O
  CP(C)CC(=O)C[C@@H]1O[C@@]1(N)O   Ea = 46 ± 1 kcal/mol
  CP(C)CC(=O)CC(O)C(=N)O   Ea = 48 ± 1 kcal/mol
  CP(C)C[C@@]1(O)C[C@@H](C(N)=O)O1   Ea = 55 ± 1 kcal/mol
  CP(C)C[C@@]1(O)C[C@@H](O)C(=O)N1   Ea = 55 ± 1 kcal/mol
  CP(C)C[C@@]1(O)C[C@@H](O)C(=N)O1   Ea = 57 ± 1 kcal/mol
  CP(C)CC(=O)C/C(O)=C(/N)O   Ea = 72 ± 1 kcal/mol
  CC(=O)CP(C)C.NC(=O)C=O   Ea = 96 ± 1 kcal/mol

C[C@@H]1PCC[C@@]1(N)C(C)(C)O
  C.CC(=O)[C@]1(N)CCP[C@H]1C   Ea = 86 ± 1 kcal/mol
  CC(C)=O.C[C@@H]1PCC[C@@H]1N   Ea = 87 ± 1 kcal/mol
  CC(C)O.CC1PCCC1=N   Ea = 99 ± 1 kcal/mol